Easiest reactions found, calculated (electronic energies, gas phase; reactants and products apart; closed-shell steps only)

reactant: C=C/C=C/OC.CS(=O)(=O)CC#N
product: C=CC(COC)OS(C)(=O)=CC#N
barrier: 55.1 ± 1.0 kcal/mol
reaction energy: +26.5 ± 0.9 kcal/mol

reactant: C=CC(=C)OC.N#CCC(N)=O
product: C=C=C(CC(N)(O)CC#N)OC
barrier: 49.4 ± 0.8 kcal/mol
reaction energy: +14.2 ± 0.8 kcal/mol

reactant: C=CC(=C)OC.N#CCC(N)=O
product: C/C=C(\CC(C#N)C(N)=O)OC
barrier: 49.9 ± 2.2 kcal/mol
reaction energy: -21.5 ± 0.8 kcal/mol

reactant: C=CC(=C)OC.N#CCC(N)=O
product: C=CC(CNC(=O)CC#N)OC
barrier: 80.8 ± 0.9 kcal/mol
reaction energy: -13.0 ± 0.8 kcal/mol

reactant: C=CC(=C)OC.N#CCC(F)F
product: C=C=C(CC(=N)CC(F)F)OC
barrier: 49.0 ± 0.8 kcal/mol
reaction energy: +7.7 ± 0.8 kcal/mol

reactant: C=CC(=C)OC.N#CCC(F)F
product: C=C[C@@](C)(OC)[C@@H](C#N)C(F)F
barrier: 51.2 ± 0.8 kcal/mol
reaction energy: -16.2 ± 0.8 kcal/mol

reactant: C=CC(=C)OC.N#CCC(F)F
product: C=CC(CN=C=CC(F)F)OC
barrier: 57.9 ± 0.9 kcal/mol
reaction energy: +13.4 ± 0.8 kcal/mol

reactant: C=CC(=C)OC.N#CCC(F)F
product: C=C=C(C/N=C/CC(F)F)OC
barrier: 62.9 ± 0.9 kcal/mol
reaction energy: +20.3 ± 0.8 kcal/mol

reactant: C=CC(=C)OC.N#CCC(F)F
product: C/C=C(/CN=C=CC(F)F)OC
barrier: 74.0 ± 2.2 kcal/mol
reaction energy: +10.2 ± 0.8 kcal/mol

reactant: C=CC(=C)OC.N#CCC(F)F
product: C=CC(=C)OC.N=C=CC(F)F
barrier: 74.2 ± 0.8 kcal/mol
reaction energy: +24.9 ± 0.8 kcal/mol

reactant: C=CC(=C)OC.CSCC#N
product: COC1=CCC(CSC)=NC1
barrier: 32.6 ± 0.8 kcal/mol
reaction energy: -22.9 ± 0.8 kcal/mol

reactant: C=CC(=C)OC.CSCC#N
product: C=CC(=C)OCC(=N)CSC
barrier: 100.3 ± 2.1 kcal/mol
reaction energy: -9.2 ± 0.8 kcal/mol

reactant: C=CC(=C)OC.CC#N
product: COC1=CCN=C(C)C1
barrier: 32.2 ± 0.6 kcal/mol
reaction energy: -21.6 ± 0.6 kcal/mol

reactant: C=CC(=C)OC.CC#N
product: COC1=CCC(C)=NC1
barrier: 34.9 ± 0.7 kcal/mol
reaction energy: -21.0 ± 0.6 kcal/mol

reactant: C=CC(=C)OC.CC#N
product: C=C=NC(C)(C=C)OC
barrier: 44.9 ± 0.7 kcal/mol
reaction energy: +12.1 ± 0.6 kcal/mol

reactant: C=CC(=C)OC.CC#N
product: C=C=C(CC(C)=N)OC
barrier: 49.2 ± 0.6 kcal/mol
reaction energy: +11.1 ± 0.6 kcal/mol

reactant: C=CC(=C)OC.CC#N
product: C=C=NCCC(=C)OC
barrier: 49.3 ± 0.7 kcal/mol
reaction energy: +10.3 ± 0.6 kcal/mol

reactant: C=CC(=C)OC.CC#N
product: C=C=NCC(C=C)OC
barrier: 61.2 ± 0.7 kcal/mol
reaction energy: +17.9 ± 0.6 kcal/mol

reactant: C=CC(=C)OC.CC#CCC#N
product: COC1=CCC(CC#N)=C(C)C1
barrier: 27.5 ± 0.8 kcal/mol
reaction energy: -55.2 ± 0.8 kcal/mol

reactant: C=CC(=C)OC.CC#CCC#N
product: C=CC(C)(OC)C(C)=C=CC#N
barrier: 29.1 ± 0.8 kcal/mol
reaction energy: -20.3 ± 0.8 kcal/mol

reactant: C=CC(=C)OC.CC#CCC#N
product: C=C(OC)C(C)C(C)=C=CC#N
barrier: 33.0 ± 0.8 kcal/mol
reaction energy: -25.9 ± 0.8 kcal/mol

reactant: C=CC(=C)OC.CC#CCC#N
product: C=C=C(CC#N)C(C)(C=C)OC
barrier: 40.9 ± 0.9 kcal/mol
reaction energy: -18.7 ± 0.8 kcal/mol

reactant: C=CC(=C)OC.CC#CCC#N
product: C=CC(CN=C=CC#CC)OC
barrier: 55.2 ± 0.9 kcal/mol
reaction energy: +10.8 ± 0.8 kcal/mol

reactant: C#CCC#N.C=CC(=C)OC
product: COC1=CCC=C(CC#N)C1
barrier: 26.6 ± 0.8 kcal/mol
reaction energy: -63.7 ± 0.8 kcal/mol

reactant: C#CCC#N.C=CC(=C)OC
product: C#CC=C=NC(C)(C=C)OC
barrier: 34.0 ± 0.8 kcal/mol
reaction energy: +4.7 ± 0.8 kcal/mol

reactant: C=CC(=C)OC.N#CCS
product: CO/C(C)=C/CSCC#N
barrier: 23.5 ± 0.7 kcal/mol
reaction energy: -23.8 ± 0.7 kcal/mol

reactant: C=CC(=C)OC.N#CCS
product: COC1=CCN=C(CS)C1
barrier: 27.2 ± 0.7 kcal/mol
reaction energy: -26.9 ± 0.7 kcal/mol

reactant: C=CC(=C)OC.N#CCS
product: COC1=CCC(CS)=NC1
barrier: 30.6 ± 0.7 kcal/mol
reaction energy: -25.1 ± 0.7 kcal/mol

reactant: C=CC(=C)OC.N#CCS
product: C/C=C(\CSCC#N)OC
barrier: 35.2 ± 0.7 kcal/mol
reaction energy: -22.1 ± 0.7 kcal/mol

reactant: C=CC(=C)OC.N#CCS
product: C=C(OC)C(C)N=C=CS
barrier: 40.5 ± 0.7 kcal/mol
reaction energy: +4.4 ± 0.7 kcal/mol

reactant: C=CC(=C)OC.N#CCS
product: C=C(CCN=C=CS)OC
barrier: 44.4 ± 0.8 kcal/mol
reaction energy: +5.8 ± 0.7 kcal/mol

reactant: C=CC(=C)OC.N#CCS
product: C=C=C(CC(=N)CS)OC
barrier: 45.9 ± 0.7 kcal/mol
reaction energy: +6.1 ± 0.7 kcal/mol

reactant: C=CC(=C)OC.N#CCS
product: C=C(CCSCC#N)OC
barrier: 47.7 ± 0.7 kcal/mol
reaction energy: -24.3 ± 0.7 kcal/mol

reactant: C=CC(=C)OC.N#CCS
product: C=CC(CN=C=CS)OC
barrier: 56.1 ± 0.8 kcal/mol
reaction energy: +12.3 ± 0.7 kcal/mol